Calculated reaction path (electronic energies, gas phase; ±0.6 kcal/mol)

CCBC1C2CN1C2 → CCB1CC2CN1C2

Start (Å)
C 1.911 0.097 1.605
C 0.586 -0.590 2.004
B -0.081 -1.197 0.729
C -1.044 -0.330 -0.152
C -1.074 -0.284 -1.695
C -1.748 1.084 -1.514
N -0.643 1.140 -0.452
C 0.231 0.513 -1.550
H 2.596 -0.599 1.117
H 1.724 0.929 0.929
H 2.414 0.486 2.487
H -0.056 0.166 2.460
H 0.798 -1.354 2.754
H 0.110 -2.340 0.422
H -2.039 -0.371 0.321
H -1.312 -1.084 -2.396
H -1.619 1.824 -2.304
H -2.750 1.109 -1.090
H 0.492 1.215 -2.341
H 1.112 -0.005 -1.169

Saddle point (Å), 13 kcal/mol above the start
C 1.366 0.769 2.312
C 0.231 -0.136 1.831
B 0.424 -0.615 0.319
C -0.919 -1.106 -0.342
C -1.167 -0.621 -1.760
C -1.250 0.831 -1.279
N 0.216 0.544 -0.849
C 0.290 -0.265 -2.108
H 2.326 0.260 2.225
H 1.423 1.672 1.704
H 1.240 1.072 3.352
H -0.726 0.381 1.972
H 0.181 -1.026 2.468
H 1.472 -1.135 0.053
H -1.839 -1.123 0.255
H -1.900 -1.118 -2.394
H -1.240 1.603 -2.048
H -1.937 1.081 -0.475
H 0.381 0.388 -2.975
H 1.038 -1.051 -2.094

Product (Å), -56 kcal/mol from the start
C 1.773 0.730 1.934
C 0.378 0.096 1.895
B -0.177 -0.094 0.452
C -0.961 -1.303 -0.237
C -1.021 -0.647 -1.622
C -1.409 0.793 -1.256
N -0.024 0.930 -0.620
C 0.390 -0.045 -1.733
H 2.514 0.068 1.487
H 1.782 1.661 1.372
H 2.091 0.935 2.956
H -0.332 0.777 2.387
H 0.348 -0.831 2.471
H -0.400 -2.241 -0.225
H -1.946 -1.504 0.190
H -1.491 -1.186 -2.443
H -1.472 1.471 -2.106
H -2.254 0.952 -0.583
H 0.568 0.525 -2.644
H 1.250 -0.681 -1.511

Bond lengths, start to saddle to product (Å; atoms in order): B3–H14 1.20, 1.20, 2.26; C4–N7 1.55, 2.06, 2.45; B3–N7 2.68, 1.66, 1.49; C4–H14 2.39, 2.42, 1.09